Calculated barriers for different R in [R]COC(=O)OC (loss of formaldehyde) (gas phase, electronic energies; products apart; closed-shell steps only; lowest routes found; from a machine-learned potential, ±0.4 kcal/mol)

R = 2-oxopropyl: COC(=O)OCCC(C)=O → C=O.CC(=O)CCO[C]O

R,barrier relative to R = H / kcal/mol,reaction energy / kcal/mol
dimethylamino,3.1,71.3
H,0.0,71.0
methylthio,0.1,70.6
methoxy,0.0,72.8
cyclobutyl,-0.2,70.7
chloro,2.8,72.8
2-oxopropyl,1.0,70.5
allyl,0.9,70.5
bromo,3.1,71.1
tert-butyl,-0.7,70.4
2-thienyl,0.4,70.8
2-furyl,1.9,73.0
(R = H: 107.9 kcal/mol)